Lowest calculated barriers found (gas phase, no zero-point energy; products apart; closed-shell steps only; machine-learned potential)

# C=NCC(=N)C(=C)C
1. C=NCCC(C)=C=N; Ea = 39.1 ± 0.6 kcal/mol, ΔE = 11.1 ± 0.6 kcal/mol  ([3,3] sigmatropic shift)
2. C=C(C)C12CN1CN2; Ea = 68.0 ± 2.1 kcal/mol, ΔE = 27.8 ± 0.6 kcal/mol
3. CC1=C2CN(CC1)N2; Ea = 75.0 ± 0.6 kcal/mol, ΔE = 63.8 ± 0.6 kcal/mol
4. C=C(C)C1=NCNC1; Ea = 79.2 ± 0.6 kcal/mol, ΔE = -15.2 ± 0.6 kcal/mol

* * *

# CC1=C(CS)OC1
1. C=C(C)C(=O)CS; Ea = 28.5 ± 0.5 kcal/mol, ΔE = -26.8 ± 0.5 kcal/mol  (ring opening)
2. C=C1COC1=C.S; Ea = 56.5 ± 0.5 kcal/mol, ΔE = 17.3 ± 0.5 kcal/mol  (loss of hydrogen sulfide)
3. C=O.CC#CCS; Ea = 73.0 ± 0.5 kcal/mol, ΔE = 21.4 ± 0.5 kcal/mol  (retro-[2+2] cycloaddition)

* * *

# O=C/C(Br)=C1\CS1
1. CC(=S)C(Br)=C=O; Ea = 34.9 ± 0.5 kcal/mol, ΔE = -9.8 ± 0.5 kcal/mol

* * *

# C[C@H](NO)[C@H](N)OCN
1. CC(C=N)NO.NCO; Ea = 58.9 ± 0.6 kcal/mol, ΔE = 16.2 ± 0.6 kcal/mol
2. C/C(=C\N)NO.NCO; Ea = 59.5 ± 0.7 kcal/mol, ΔE = 16.7 ± 0.6 kcal/mol
3. C=N.C[C@H](NO)[C@H](N)O; Ea = 60.1 ± 0.6 kcal/mol, ΔE = 14.5 ± 0.6 kcal/mol
4. CC(=N)C(N)OCN.O; Ea = 62.1 ± 0.6 kcal/mol, ΔE = -28.2 ± 0.6 kcal/mol  (loss of water)
5. C=CC(N)OCN.NO; Ea = 67.4 ± 0.6 kcal/mol, ΔE = 25.2 ± 0.6 kcal/mol
6. C/C(=C/OCN)NO.N; Ea = 81.4 ± 0.6 kcal/mol, ΔE = 18.8 ± 0.6 kcal/mol  (loss of ammonia)